Computed reactions, easiest found (gas phase, no zero-point energy; reactants and products apart; closed-shell steps only; machine-learned potential, ±4 kJ/mol)

{"reactant": "C=C1C(=N)C1C.CC(=S)/N=C\\S", "reactions_kj_mol": [{"product": "CC1=N[C@@H](S)[C@@]2(CS1)C(=N)[C@@H]2C", "barrier": 53, "reaction_energy": -199, "type": "[4+2] cycloaddition"}]}

{"reactant": "C#COC(=C)C.OC1=NCC1O", "reactions_kj_mol": [{"product": "C=C(C)O/C=C/N1CC(O)C1=O", "barrier": 134, "reaction_energy": -260, "type": "addition"}, {"product": "C=C(C)OC(=C)[C@@]1(O)N=C[C@H]1O", "barrier": 159, "reaction_energy": -171, "type": "addition"}, {"product": "C#COC(C)(C)OC1=NCC1O", "barrier": 165, "reaction_energy": -82, "type": "addition"}, {"product": "C=C(C)OC(=C)OC1CN=C1O", "barrier": 185, "reaction_energy": -178, "type": "addition"}, {"product": "C#COC(=C)CN1C[C@@H](O)[C@H]1O", "barrier": 190, "reaction_energy": -35, "type": "addition"}]}

{"reactant": "CC1=COSC1.O=C=C1N=CC1=O", "reactions_kj_mol": [{"product": "C[C@@]12CSO[C@@H]1C(=O)C1=N[C@@H]2C1=O", "barrier": 94, "reaction_energy": -22, "type": "[4+2] cycloaddition"}, {"product": "CC1=CSOC1O/C=C1/N=CC1=O", "barrier": 99, "reaction_energy": -88, "type": "addition"}, {"product": "CC1=CSOC1/C(O)=C1\\N=CC1=O", "barrier": 101, "reaction_energy": -113, "type": "addition"}, {"product": "C=C1CSO[C@@H]1[C@@]1(C=O)N=CC1=O", "barrier": 171, "reaction_energy": -115, "type": "addition"}, {"product": "C/C(C=O)=C/SC(=O)C1=NCC1=O", "barrier": 215, "reaction_energy": -216}]}

{"reactant": "C/C(OCN)=C(\\C)C(C)(N)S", "reactions_kj_mol": [{"product": "C/C(OCN)=C(\\C)C(C)([NH3+])[S-]", "barrier": 111, "reaction_energy": 51, "type": "[1,3] hydrogen shift"}, {"product": "C=N.CC(=O)[C@@H](C)[C@@](C)(N)S", "barrier": 153, "reaction_energy": 5}, {"product": "C=N.CC(=O)[C@@H](C)[C@](C)(N)S", "barrier": 154, "reaction_energy": 8}, {"product": "C[C@@H](OCN)[C@@]1(C)S[C@@]1(C)N", "barrier": 233, "reaction_energy": -32}]}

{"reactant": "C[C@@H]1O[C@H](Cl)N1O", "reactions_kj_mol": [{"product": "C/C=N\\O.O=CCl", "barrier": 170, "reaction_energy": -34, "type": "retro-[2+2] cycloaddition"}, {"product": "C/C=N/O.O=CCl", "barrier": 179, "reaction_energy": -35, "type": "retro-[2+2] cycloaddition"}, {"product": "CC=O.O/N=C\\Cl", "barrier": 208, "reaction_energy": -6, "type": "retro-[2+2] cycloaddition"}, {"product": "CC=O.O/N=C/Cl", "barrier": 229, "reaction_energy": 5, "type": "retro-[2+2] cycloaddition"}]}

{"reactant": "CPC/C(C=O)=C/O", "reactions_kj_mol": [{"product": "C=PC/C(=C/O)CO", "barrier": 261, "reaction_energy": 95}]}